Lowest calculated barriers found (gas phase, electronic energies; products apart; from a machine-learned potential, ±0.014 eV)

From O=C1CC(O)OC1=O

| product | reaction energy (eV) | barrier (eV) | kind |
|---|---|---|---|
| O=CCC(=O)C(=O)O | 0.05 | 1.99 |  |
| C=C(O)C(=O)OC=O | 0.31 | 2.26 |  |
| O.O=C1C=COC1=O | 0.76 | 2.63 | loss of water |
| O=CC(=O)CC(=O)O | 0.01 | 2.97 |  |